Calculated relative energies of isomers, kcal/mol (electronic energies, gas phase; best shapes found; machine-learned potential, ±0.6 kcal/mol)

COc1cc(CN)[nH]n1  0.0
COc1cc(CN)n[nH]1  3.6
COC1=CC(CN)N=N1  28.0
CO/C(=C/C=C\N)N=N  42.1

C=NC(S)CCC  0.0
CCC/C=N\CS  0.4
CCC/C=[NH+]\C[S-]  20.4

CBC(C)C(=O)S  0.0
CBC(C)C(O)=S  2.2
CB/C(C)=C(\O)S  6.8
C[BH-](S)C(C)C#[O+]  8.1

CC(=O)COC#N  0.0
N#CO/C=C/CO  16.4
N#CO/C=C\CO  16.9
N#COCC1CO1  26.0
[C]1N[C@H]2O[C@H]2CO1  40.6

c1cc(C2CC2)n[nH]1  0.0
c1cc(C2CC2)[nH]n1  0.8
N=C=CC(=N)C1CC1  23.7
C1=CC(C2CC2)N=N1  29.9
C1=CC(=C2CC2)NN1  44.9
[c-]1cc(C2CC2)[nH][nH+]1  50.1
C1=C[C@@]2(NN1)[C@H]1C[C@H]12  60.0

CCC/C(Cl)=C/C=N  0.0
C=CC(C)(Cl)CC=N  3.7
CC/C=C(/Cl)CC=N  4.3
C[C@H]1C[C@@]1(Cl)CC=N  10.8